Isomers, calculated energies in kcal/mol (gas phase, no zero-point energy; best shapes found; ±0.6 kcal/mol)

CC(S)N(C)C(=O)C[SiH3] < C/N=C(\C[SiH3])OC(C)S < C/[NH+]=C(\C[SiH3])OC(C)[S-] < C/[NH+]=C(\C[SiH2-])OC(C)S
0.0, 14.7, 26.5, 54.1

---

C=C(NC)C(C)=O < C/N=C(/C)C(C)=O < C=C(O)/C(C)=N/C < C=N/C(C)=C(/C)O < CC1=NCC1(C)O
0.0, 4.9, 6.1, 6.2, 15.2

---

C=CCCC(=O)C=N < N=C[C@]12CCC[C@H]1O2 < N=C=C1CCCCO1 < C=CCCC(O)=C=N < N=C=C=CCCCO
0.0, 0.9, 12.5, 24.4, 32.8

---

C=C1PCCC1(C#N)P(C)N < C=C1P[C@H](C)[C@]1(C#N)P(C)N < C=CC(C#N)(C(=C)P)P(C)N < C=CC1(P(C)N)[C]NPC1=C
0.0, 15.7, 24.1, 51.6